Isomers by computed energy, kJ/mol (gas phase, electronic energies; best shapes found; from a machine-learned potential, ±1.8 kJ/mol)

N[SiH2]C1CCN=C1O < NC1CCNC(=O)[SiH2]1 < NC1CCN=C(O)[SiH2]1 < NC([SiH3])CCN=C=O < CC/N=C(/O)[SiH2]C=N < O[C@]12NCC[C@H](N1)[SiH2]2
0, 90, 121, 137, 194, 214

---

CC1(C=O)CN1 < CC1CN[C]O1 < CC1(O)C=NC1 < C=C1CNC1O < CC1=CNC1O < C=[NH+]/C=C(\C)[O-] < C[C@]12CN[C@H]1O2 < [CH]NCC(C)=O < CC1=[O+][CH-]NC1
0, 26, 29, 37, 40, 41, 87, 108, 166

---

CC1=CCSC(C)N1 < C/C=N/C(C)=C\CS < C=CSC/C=C(/C)N < C/C=N\C(C)=C/CS < C=C/C(C)=[NH+]\C(C)[S-] < C=C1[CH-]CSC(C)[NH2+]1
0, 59, 67, 69, 147, 256

---

C=CC(Cl)CC < CC/C=C/CCl < CCC/C=C/Cl < ClCCC1CC1
0, 2, 6, 30